Computed reactions, easiest found (electronic energies, gas phase; reactants and products apart; from a machine-learned potential, ±0.6 kcal/mol)

Start: CC(=O)C/C=C\C#N.Cl

| product | barrier (kcal/mol) | reaction energy (kcal/mol) | kind |
|---|---|---|---|
| CC(=O)C/C=C\C(=N)Cl | 32 | 0 | addition |
| CC(=O)CC(Cl)CC#N | 40 | -18 | addition |
| CC(=O)CC(Cl)C=C=N | 42 | 9 | addition |
| CC(=O)CCC(Cl)C#N | 49 | -12 | addition |
| C/C=C\C#N.CC(=O)Cl | 56 | -2 |  |

* * *

Start: Cl.N#C/C=C\Cl

| product | barrier (kcal/mol) | reaction energy (kcal/mol) | kind |
|---|---|---|---|
| N#CCC(Cl)Cl | 46 | -15 | addition |
| N#CC(Cl)CCl | 55 | -13 | addition |